Computed activation energies (gas phase, electronic energies; closed-shell steps only)

C#CC/C(=C\Cl)C1CC1

| product | barrier (kJ/mol) | kind |
|---|---|---|
| C#CC/C(=C/C=C)CCl | 269 ± 9 |  |
| C#C[C@H]1[C@H](Cl)[C@H]1C1CC1 | 295 ± 3 |  |